Easiest reactions found, calculated (electronic energies, gas phase; products apart; closed-shell steps only; from a machine-learned potential, ±3 kJ/mol)

CNCC(O)PC
* CN.CPCC=O, barrier 243 kJ/mol; ΔE 27 kJ/mol
* CN/C=C\PC.O, barrier 319 kJ/mol; ΔE 25 kJ/mol
* CNCC=O.CP, barrier 335 kJ/mol; ΔE 74 kJ/mol
* CNC.CPC=O, barrier 403 kJ/mol; ΔE 75 kJ/mol

CNOC1(C)NCO/C1=C\Cl
* CC1=NCO/C1=C\Cl.CNO, barrier 188 kJ/mol; ΔE 25 kJ/mol
* C=NC(C)(ONC)C(=O)CCl, barrier 221 kJ/mol; ΔE 12 kJ/mol
* C=N.CC1(O)NCO/C1=C\Cl, barrier 241 kJ/mol; ΔE -75 kJ/mol

C/C(=N/C(=N)N)C(=O)F
* CC1=[NH+]C(=N)NC1([O-])F, barrier 209 kJ/mol; ΔE 74 kJ/mol
* C/C(=N/C#N)C(=O)F.N, barrier 280 kJ/mol; ΔE 84 kJ/mol